Isomers, calculated energies in kcal/mol (electronic energies, gas phase; best shapes found; machine-learned potential)

isomer,energy
CC1=C(N=O)N=C(O)C(=S)C1,0.0
CC1CC(=S)C(=O)N=C1N=O,4.1 ± 0.8
CC1=C([NH+]=O)N=C([O-])C(=S)C1,20.7 ± 2.1
O=NC1=NC(O)=C2CC1CS2,29.5 ± 2.1

---

isomer,energy
CC1PNC12OCCO2,0.0
CC1[PH]2=NC12OCCO,4.1 ± 0.6
CC(=P)C(=N)OCCO,10.6 ± 0.6
CC1=[PH]2NC12OCCO,17.6 ± 0.6
CC1[P-][NH+]=C1OCCO,36.2 ± 0.6

---

isomer,energy
COCOC(=[NH2+])CN,0.0
NCC(=[NH2+])COCO,0.8 ± 0.6
C[OH+]CO/C(N)=C/N,48.5 ± 0.6

---

isomer,energy
CC[C@H]1CSCC[Si@H]1C,0.0
C[Si@@H]1CCCC[C@H]1CS,0.1 ± 0.6
CC[C@H]1CS[C@@H](C)[Si@H]1C,1.3 ± 0.6
CC[C@H]1CS[C@H](C)[Si@H]1C,1.5 ± 0.6
CC[C@H]1[C@H](S)CC[Si@H]1C,1.8 ± 0.6
C=C[SiH](C)SCCCC,2.3 ± 0.6
CC[C@H]1[C@H](S)[C@H](C)[Si@H]1C,18.7 ± 0.6
C=C[Si@@H](C)[C@@H](CC)CS,20.6 ± 0.6